Isomers by computed energy, kcal/mol (electronic energies, gas phase; best shapes found; machine-learned potential)

isomer,energy
CCN1CC(=O)N(C)C1,0.0
CCN1CN=C(OC)C1,17.8 ± 0.6
C=NC(C/N=C/C)OC,37.6 ± 0.6
C=NC(/C=N/CC)OC,40.8 ± 0.6
CC[NH+]1C=N[C-](OC)C1,72.7 ± 0.6

---

isomer,energy
C=N[C@H](N)[C@](O)(NO)C(N)=O,0.0
N=C1OCN[C@H](N)[C@]1(O)NO,7.2 ± 0.8
N=CC(O)(NO)C(=N)OCN,19.7 ± 0.8
N[C@H]1NCOC(=[NH2+])[C@@]1([O-])NO,22.3 ± 0.8

---

isomer,energy
C=C/C(=N/C)C(=S)N=O,0.0
O=N[C@]12SCN3C[C@H]1[C@@H]32,5.3 ± 2.1
CN1CC=C1C(=S)N=O,12.3 ± 2.1

---

isomer,energy
C/C=C1/SCC1=O,0.0
C=CC1=C(O)CS1,15.2 ± 0.5
C/C=C1/SC=C1O,18.9 ± 0.5
CC=C=[S+]/C=C/[O-],53.4 ± 0.5

---

isomer,energy
CC1=CCC/C1=N\O,0.0
C1CC2=NOCC2C1,5.6 ± 0.6
C=C1CCC/C1=[NH+]\[O-],16.9 ± 0.6
CC1=C(N=O)CCC1,18.1 ± 0.6

---

isomer,energy
CC(=S)CC(O)CCl,0.0
C=C(S)CC(O)CCl,4.3 ± 0.6
C[C@]1(S)C[C@@H](CCl)O1,9.2 ± 0.6

---

isomer,energy
C=C1C=C(Br)C1(Cl)SC,0.0
CSC1=C(Br)C=C1CCl,30.5 ± 0.6
CSCC1=CC(Br)=C1Cl,33.4 ± 0.7

---

isomer,energy
CC(=N)C(C)P,0.0
C/C(N)=C(/C)P,0.3 ± 0.4
C[C@H]1P[C@@]1(C)N,4.8 ± 0.4
CC(=P)C(C)N,6.5 ± 0.4
C=C([NH3+])[C-](C)P,53.7 ± 0.4

---

isomer,energy
N#CC(=O)C1(F)CO1,0.0
O=NC#CC1(F)CO1,86.2 ± 0.6
O=NC(F)=C=C1CO1,88.3 ± 0.6

---

isomer,energy
C[C@H]1CCO[C@H](CCl)S1,0.0
C[C@H]1CCO[C@H](Cl)CS1,0.8 ± 0.6
ClCC1OCCCCS1,4.4 ± 0.6
C=C[C@H](C)S[C@H](O)CCl,10.8 ± 0.6
CC(CCO)S/C=C/Cl,13.6 ± 0.6
CC(S)CCO/C=C/Cl,19.0 ± 0.6